Computed reactions and their energies (electronic energies, gas phase; reactants and products apart; closed-shell steps only; ±0.7 kcal/mol)

From C=CN.OC1CON1

| product | reaction energy (kcal/mol) |
|---|---|
| C[C@@H](N)O[C@@H]1CON1 | -17 |
| NCCOC1CON1 | -11 |

From C=C1NN=CC1(C)C(=O)F

| product | reaction energy (kcal/mol) |
|---|---|
| C=C1N=N[C@@H]2[C@@](O)(F)[C@]12C | 33 |
| C[C@@]12C=NN=C1C[C@@]2(O)F | 35 |
| C=C1N=NC=C1C.O=CF | 24 |
| C[C@@]1(C(=O)F)C=NN2C[C@@H]21 | 17 |
| C=C1NN[C]C1(C)C(=O)F | 39 |

From CCC1NNC(C)=C1C

| product | reaction energy (kcal/mol) |
|---|---|
| CC[C@@H]1N=[NH+][C-](C)[C@@H]1C | 15 |
| CCC1[NH2+][N-]C(C)=C1C | 28 |

From CC(O)([SiH3])Cl.[OH+]=C1[BH-]2CC21

| product | reaction energy (kcal/mol) |
|---|---|
| C[C@@](O)(Cl)[SiH2]C(=[OH+])[C@H]1[BH2-]C1 | -23 |
| C[C@@](O)(Cl)[SiH2][C@H](O)[C@H]1BC1 | -7 |